Calculated reaction energies (gas phase, no zero-point energy; products apart; ±0.7 kcal/mol)

COCC(C)C(C)(C)Br

| product | reaction energy (kcal/mol) | kind |
|---|---|---|
| Br.COCC(C)=C(C)C | 22 | loss of hydrogen bromide |
| Br.C=C(C)C(C)COC | 22 | loss of hydrogen bromide |
| C=C(C)C(C)(C)Br.CO | 15 | loss of methanol |
| C=O.CC(C)C(C)(C)Br | 8 | loss of formaldehyde |

CC/C(F)=C/C(C#N)OC

| product | reaction energy (kcal/mol) | kind |
|---|---|---|
| C=O.CCC(F)/C=C/C#N | 7 | loss of formaldehyde |
| C=O.CCC(F)/C=C\C#N | 8 | loss of formaldehyde |
| C=O.CC/C(F)=C/C=C=N | 29 | loss of formaldehyde |
| C/C=C(F)\C=C\OC.[C-]#[NH+] | 36 |  |
| CC/C(F)=C/C1(OC)C=N1 | 35 |  |
| CC/C(F)=C/C1[C]NCO1 | 31 |  |
| C/C=C(F)\C=C\C#N.CO | 10 | loss of methanol |
| CC[C@]1(F)CO[C@H](C#N)C1 | -21 |  |

C=C(F)C(CC)CCO

| product | reaction energy (kcal/mol) | kind |
|---|---|---|
| CC[C@H]1CCO[C@@]1(C)F | -23 |  |
| C/C(F)=C/CCO.C=C | 24 | loss of ethylene |
| C=CC(CC)C(=C)F.O | 13 | loss of water |
| C#CC(CC)CCO.F | 26 | loss of hydrogen fluoride |
| C=C=C(CC)CCO.F | 25 | loss of hydrogen fluoride |
| CC[C@H]1CCOC[C@@H]1F | -12 |  |
| CC[C@]1(CCO)C[C@H]1F | 10 |  |
| C=C(F)C(C)CC.C=O | 18 | loss of formaldehyde |